Easiest reactions found, calculated (gas phase, no zero-point energy; reactants and products apart; closed-shell steps only; machine-learned potential)

Reactant: CC1CN=C(Cl)C(Cl)=N1
Product: C=N/C(Cl)=C(Cl)\N=C\C
Barrier: 47.2 ± 0.7 kcal/mol
Reaction energy: 23.3 ± 0.7 kcal/mol

Reactant: CC1CN=C(Cl)C(Cl)=N1
Product: CC1C=NC(Cl)=C(Cl)N1
Barrier: 50.1 ± 0.7 kcal/mol
Reaction energy: 5.8 ± 0.6 kcal/mol

Reactant: CC1CN=C(Cl)C(Cl)=N1
Product: CC1=NC(Cl)=C(Cl)NC1
Barrier: 50.2 ± 0.6 kcal/mol
Reaction energy: 2.7 ± 0.7 kcal/mol

Reactant: CC1CN=C(Cl)C(Cl)=N1
Product: CC1=N[C@]2(Cl)[C@@H](Cl)N2C1
Barrier: 65.6 ± 0.6 kcal/mol
Reaction energy: 16.7 ± 0.6 kcal/mol

Reactant: CC1CN=C(Cl)C(Cl)=N1
Product: C[C@H]1C=N[C@@]2(Cl)[C@H](Cl)N12
Barrier: 67.4 ± 0.6 kcal/mol
Reaction energy: 21.5 ± 0.6 kcal/mol

Reactant: CC1CN=C(Cl)C(Cl)=N1
Product: CN1CC=NC(Cl)=C1Cl
Barrier: 68.8 ± 0.6 kcal/mol
Reaction energy: 13.9 ± 0.6 kcal/mol

Reactant: CCSC(C=N)(CC)OC=O
Product: CC/C(=C\N)OC=O.CC=S
Barrier: 45.0 ± 0.8 kcal/mol
Reaction energy: 21.4 ± 0.8 kcal/mol

Reactant: CCSC(C=N)(CC)OC=O
Product: C/C=C(/C=N)SCC.O=CO
Barrier: 48.0 ± 0.8 kcal/mol
Reaction energy: 5.9 ± 0.8 kcal/mol

Reactant: CCSC(C=N)(CC)OC=O
Product: CCS[C@]1(CC)C=N[C@@H](O)O1
Barrier: 51.1 ± 0.8 kcal/mol
Reaction energy: -3.1 ± 0.8 kcal/mol

Reactant: CCSC(C=N)(CC)OC=O
Product: CCS/C(=C\NOC=O)CC
Barrier: 56.3 ± 0.8 kcal/mol
Reaction energy: 30.8 ± 0.8 kcal/mol

Reactant: CCSC(C=N)(CC)OC=O
Product: CCSC(O)(/C=N\C=O)CC
Barrier: 76.3 ± 0.8 kcal/mol
Reaction energy: 3.5 ± 0.8 kcal/mol

Reactant: CC=C=NOC(C)O
Product: CC(=O)O.CCC#N
Barrier: 18.2 ± 0.7 kcal/mol
Reaction energy: -70.7 ± 0.6 kcal/mol

Reactant: CC=C=NOC(C)O
Product: C[C@@H](C#N)O[C@H](C)O
Barrier: 24.6 ± 2.1 kcal/mol
Reaction energy: -55.3 ± 0.6 kcal/mol

Reactant: CC=C=NOC(C)O
Product: CC(O)C#N.CC=O
Barrier: 40.7 ± 0.6 kcal/mol
Reaction energy: -41.4 ± 0.6 kcal/mol

Reactant: CC=C=NOC(C)O
Product: C/C=C\N=O.CC=O
Barrier: 49.8 ± 0.6 kcal/mol
Reaction energy: 12.9 ± 0.6 kcal/mol

Reactant: CC=C=NOC(C)O
Product: C/C=C/N=O.C=CO
Barrier: 63.1 ± 0.6 kcal/mol
Reaction energy: 21.0 ± 0.6 kcal/mol

Reactant: C=C1CCC(C)P1Br
Product: Br.C=C1CCC(C)=P1
Barrier: 54.0 ± 0.6 kcal/mol
Reaction energy: 34.6 ± 0.6 kcal/mol

Reactant: C=C1CCC(C)P1Br
Product: C=CCCC(=C)PBr
Barrier: 60.6 ± 0.6 kcal/mol
Reaction energy: 26.6 ± 0.6 kcal/mol

Reactant: C=C1CCC(C)P1Br
Product: C=CCC/C(C)=P/Br
Barrier: 61.5 ± 0.6 kcal/mol
Reaction energy: 21.1 ± 0.6 kcal/mol

Reactant: C=C1CCC(C)P1Br
Product: C=CCC/C(C)=P\Br
Barrier: 62.2 ± 0.6 kcal/mol
Reaction energy: 19.6 ± 0.6 kcal/mol

Reactant: C=C1CCC(C)P1Br
Product: C=C=CCC(C)PBr
Barrier: 65.6 ± 0.6 kcal/mol
Reaction energy: 36.7 ± 0.6 kcal/mol

Reactant: C=C1CCC(C)P1Br
Product: C/C=C/C/C(C)=P\Br
Barrier: 80.6 ± 0.6 kcal/mol
Reaction energy: 17.3 ± 0.6 kcal/mol

Reactant: C=C1CCC(C)P1Br
Product: C=C(C)P(Br)C(=C)C
Barrier: 86.0 ± 2.1 kcal/mol
Reaction energy: 18.5 ± 0.6 kcal/mol

Reactant: CC1=NCC=C1F
Product: CC1=C(F)CC=N1
Barrier: 33.6 ± 0.5 kcal/mol
Reaction energy: 4.5 ± 0.5 kcal/mol

Reactant: CC1=NCC=C1F
Product: Cc1[nH]ccc1F
Barrier: 37.0 ± 0.5 kcal/mol
Reaction energy: -9.2 ± 0.5 kcal/mol

Reactant: CC1=NCC=C1F
Product: C=C1NCC=C1F
Barrier: 75.4 ± 0.5 kcal/mol
Reaction energy: 9.3 ± 0.5 kcal/mol

Reactant: CC(C)([SiH3])P.O=C1CC(F)C1
Product: CC(F)CC(=O)PC(C)(C)[SiH3]
Barrier: 62.7 ± 0.8 kcal/mol
Reaction energy: -30.0 ± 0.8 kcal/mol

Reactant: CC(C)([SiH3])P.O=C1CC(F)C1
Product: CC(C)(P)[SiH2][C@@]1(O)C[C@@H](F)C1
Barrier: 76.3 ± 2.1 kcal/mol
Reaction energy: -12.7 ± 0.8 kcal/mol

Reactant: COCC(O)C(=O)C#CF
Product: CO/C=C\O.O=C=C=CF
Barrier: 42.8 ± 0.7 kcal/mol
Reaction energy: 5.2 ± 0.7 kcal/mol

Reactant: COCC(O)C(=O)C#CF
Product: C#CF.COCC=O.[C-]#[O+]
Barrier: 57.2 ± 0.7 kcal/mol
Reaction energy: 22.0 ± 0.7 kcal/mol

Reactant: COCC(O)C(=O)C#CF
Product: COCC(=O)C(O)=C=CF
Barrier: 58.9 ± 0.7 kcal/mol
Reaction energy: -17.8 ± 0.7 kcal/mol

Reactant: COCC(O)C(=O)C#CF
Product: COCC(O)C#CC(=O)F
Barrier: 59.1 ± 0.7 kcal/mol
Reaction energy: -27.8 ± 0.7 kcal/mol

Reactant: COCC(O)C(=O)C#CF
Product: COC/C(O)=C(\O)C#CF
Barrier: 70.2 ± 0.7 kcal/mol
Reaction energy: 6.0 ± 0.7 kcal/mol

Reactant: COCC(O)C(=O)C#CF
Product: OC1=C=C(F)COCC1O
Barrier: 75.3 ± 0.7 kcal/mol
Reaction energy: -17.1 ± 0.7 kcal/mol

Reactant: C[Si@H](CCl)[C@@H](N=N)N(O)C#N
Product: C[SiH](CCl)ON(C#N)/C=N\N
Barrier: 30.1 ± 0.8 kcal/mol
Reaction energy: -26.6 ± 0.8 kcal/mol

Reactant: C[Si@H](CCl)[C@@H](N=N)N(O)C#N
Product: C[Si@H](CCl)[C@H]1N=NC(=N)N1O
Barrier: 60.2 ± 0.8 kcal/mol
Reaction energy: -16.7 ± 0.8 kcal/mol

Reactant: C[Si@H](CCl)[C@@H](N=N)N(O)C#N
Product: C[SiH](CCl)/C(=N\N)N(O)C#N
Barrier: 62.0 ± 0.8 kcal/mol
Reaction energy: -4.6 ± 0.8 kcal/mol

Reactant: C[Si@H](CCl)[C@@H](N=N)N(O)C#N
Product: C[Si@H](CCl)[C@@H](N=N)N1OC1=N
Barrier: 77.8 ± 0.8 kcal/mol
Reaction energy: 12.2 ± 0.8 kcal/mol

Reactant: C[Si@H](CCl)[C@@H](N=N)N(O)C#N
Product: C=[Si](C)C(N=N)N(O)C#N.Cl
Barrier: 83.0 ± 2.1 kcal/mol
Reaction energy: 39.8 ± 0.8 kcal/mol